Calculated reactions, lowest barriers found (gas phase, no zero-point energy; relative to separate molecules)

Start: CC1=CC2CC(=CO2)O1
1. CC1=C[C@H]2C[C@@]2(C=O)O1; Ea = 16.4 ± 0.5 kcal/mol, energy change -40.7 ± 0.4 kcal/mol
2. C[C@]12C=CC[C@@]1(C=O)O2; Ea = 16.9 ± 0.4 kcal/mol, energy change -40.6 ± 0.4 kcal/mol

Start: CC1=CC1CN.FC1=NCSC1
1. C=C1[C@H](CN)[C@@H]1[C@]1(F)CSCN1; Ea = 35.7 ± 0.8 kcal/mol, energy change -28.9 ± 0.9 kcal/mol

Start: C=C=C1PS[C@H](C)[C@H](O)CS1
1. C=CC1=PS[C@H](C)[C@H](O)CS1; Ea = 43.2 ± 0.8 kcal/mol, energy change -15.9 ± 0.8 kcal/mol
2. C=[C-]C1=PSC(C)C(O)C[SH+]1; Ea = 60.0 ± 0.8 kcal/mol, energy change 46.9 ± 0.8 kcal/mol